Isomers, calculated energies in kcal/mol (electronic energies, gas phase; best shapes found; ±0.6 kcal/mol)

C=C1N(C)C(=O)OC1(C)N  0.0
C=C(C(C)=N)N(C)C(=O)O  16.2
C=C(N)C(=C)N(C)C(=O)O  19.5
CN(C(=O)O)C1=C(N)CC1  23.1

O=C(S)c1cocc1F  0.0
O=C(S)C1=CC(=O)C1F  16.9
OC(=S)C1=C(F)[C@H]2O[C@@H]12  58.4
O=C(S)C1=C(F)[C@H]2O[C@@H]12  58.8
O=C(S)[C@@]12O[C@@H]1C=C2F  59.4

C=C(C)C(C)(F)C(C)=O  0.0
C=C1CO[C@H](C)[C@]1(C)F  7.5
C=CC(C)(F)C(=C)CO  20.5
C=COC/C(C)=C(\C)F  23.4

C=NC(C)(C=O)CCC  0.0
C=NC/C(=C\O)CCC  5.2
CCCC(=C=O)CNC  6.1
C=NC/C(=C/O)CCC  8.3
CCCC1(C=O)CN1C  12.8
[CH]N(C)/C(=C\O)CCC  47.5